Lowest calculated barriers found (electronic energies, gas phase; products apart; closed-shell steps only; from a machine-learned potential)

Start: CN(C)[C@@H](C[C@@H]1CO1)C(=O)O

| product | barrier (kJ/mol) | reaction energy (kJ/mol) | kind |
|---|---|---|---|
| CC(=O)CC(C(=O)O)N(C)C | 255 ± 9 | -124 ± 3 |  |
| CN(C)C(/C=C/CO)C(=O)O | 264 ± 3 | -36 ± 3 |  |
| CN(C)C(CCC=O)C(=O)O | 272 ± 9 | -89 ± 3 |  |
| C=C1CO1.CN(C)C=C(O)O | 344 ± 3 | 219 ± 3 |  |

Start: C=C(C)C(CCOC)C(=O)O

| product | barrier (kJ/mol) | reaction energy (kJ/mol) | kind |
|---|---|---|---|
| C=C1CC(O)(O)C1CCOC | 311 ± 2 | 131 ± 2 |  |
| C=C(C)CCCOC.O=C=O | 318 ± 2 | -19 ± 2 | loss of carbon dioxide |
| COCC[C@@H]1C(=O)OC[C@@H]1C | 337 ± 2 | -28 ± 2 |  |
| CO[C@@H]1C[C@@H](C)[C@@H](C(=O)O)C1 | 422 ± 2 | -71 ± 2 |  |

Start: C=C(C)C(CP(C)C)C(=O)O

| product | barrier (kJ/mol) | reaction energy (kJ/mol) | kind |
|---|---|---|---|
| CC(C)=CCP(C)C.O=C=O | 166 ± 3 | -31 ± 3 | loss of carbon dioxide |
| C.C=C(C)C1CP(C)OC1=O | 305 ± 3 | -2 ± 3 | loss of methane |
| C=C1CC(O)(O)C1CP(C)C | 314 ± 3 | 123 ± 3 |  |
| C[C@@H]1COC(=O)[C@@H]1CP(C)C | 319 ± 3 | -30 ± 3 |  |
| C#CC.CP(C)CC=C(O)O | 332 ± 3 | 245 ± 3 |  |

Start: O=C(O)C(CF)C(=O)O

| product | barrier (kJ/mol) | reaction energy (kJ/mol) | kind |
|---|---|---|---|
| O=C=O.OC(O)=CCF | 137 ± 3 | 61 ± 3 | loss of carbon dioxide |
| C=C(C(=O)O)C(=O)O.F | 240 ± 3 | 49 ± 3 | loss of hydrogen fluoride |
| O=C(O)C(CF)=C(O)O | 270 ± 3 | 20 ± 3 | [1,3] hydrogen shift |
| C=CC(=O)O.O=C(O)F | 289 ± 3 | 57 ± 3 |  |
| O.O=C=C(CF)C(=O)O | 296 ± 3 | 126 ± 3 | loss of water |
| O=C(O)CCF.O=C=O | 309 ± 3 | -38 ± 3 | loss of carbon dioxide |